Calculated relative energies of isomers, kcal/mol (gas phase, no zero-point energy; best shapes found; machine-learned potential, ±0.6 kcal/mol)

CC1(C)OCN=C1Br  0.0
C=NC(C)(Br)C(C)=O  3.0
C=NC(CBr)C(C)=O  7.5
C=NC(C)(Br)C(=C)O  15.0